Retro-[2+2] cycloaddition, calculated reaction energy and barrier (gas phase, electronic energies; products apart; closed-shell steps only)

reaction energy, barrier in kJ/mol
C[C@H](Cl)N1C(=O)C[C@H]1C>>C=CC.CC(Cl)N=C=O  +81 ± 3  334 ± 9
C=CC(NC)C1(C)CCC1>>C=C.C=CC(NC)C(=C)C  +89 ± 3  280 ± 9
CC1(C(=O)O)COC1=O>>C=C(C)C(=O)O.O=C=O  -74 ± 2  161 ± 2
CO[C@H]1CC[C@@H]1CC=O>>C=CCC=O.C=COC  +89 ± 2  278 ± 9
C=C(C)[C@H]1CS[C@H]1O>>C=CC(=C)C.OC=S  +50 ± 2  233 ± 9
NC1CC(=O)C1=C=O>>C=CN.O=C=C=C=O  +44 ± 2  140 ± 2